[R]C=CC with phosphaethene (addition): computed barriers against R (electronic energies, gas phase; relative to separate molecules; lowest routes found; from a machine-learned potential)

R = 4-(trifluoromethyl)phenyl: C/C=C/c1ccc(C(F)(F)F)cc1.C=P → C=CC(PC)c1ccc(C(F)(F)F)cc1

R,barrier / kcal/mol,reaction energy / kcal/mol
H,15.4 ± 0.4,-28.9 ± 0.3
cyclobutyl,15.5 ± 0.6,-27.8 ± 0.6
carbamoyl,16.3 ± 0.6,-25.9 ± 0.6
4-(trifluoromethyl)phenyl,17.1 ± 1.1,-24.7 ± 1.1
formyl,18.6 ± 0.5,-24.8 ± 0.5
acetyl,19.6 ± 0.6,-26.0 ± 0.6
4-chlorophenyl,20.4 ± 0.9,-24.7 ± 0.8
trifluoromethyl,20.6 ± 0.6,-26.7 ± 0.6
mercapto,20.7 ± 0.4,-27.3 ± 0.4